Loss of chloromethane, calculated barrier and reaction energy (gas phase, no zero-point energy; products apart; closed-shell steps only; ±3 kJ/mol)

barrier, reaction energy in kJ/mol
C=C(C)CC(C)NC(=O)CCl | C=C(C)CC(C)N=C=O.CCl | 372 | 81
CC(N)(CCl)CSCF | CC(=N)CSCF.CCl | 429 | 75
CNC(Cl)OC | CCl.CNC=O | 237 | -29
C=C(C)OCC(Cl)OC | C=C(C)OCC=O.CCl | 339 | 39
CN(N)C(O)(CN)CCl | CCl.CN(N)C(=O)CN | 295 | 10